Easiest reactions found, calculated (gas phase, no zero-point energy; products apart; closed-shell steps only)

Reactions of CC/C=C(\C)C(C)NO

| product | barrier (kJ/mol) | reaction energy (kJ/mol) | kind |
|---|---|---|---|
| CC/C=C(\C)C(C)=N.O | 250 ± 3 | -133 ± 3 | loss of water |
| CCC[C@@]1(C)ON[C@H]1C | 277 ± 3 | 21 ± 3 |  |
| C=C/C(C)=C/CC.NO | 311 ± 3 | 76 ± 3 |  |
| C.C=CC(=C)C(C)NO | 342 ± 9 | 79 ± 3 | loss of methane |

Reactions of C/C=C(\Cl)N1NS1

| product | barrier (kJ/mol) | reaction energy (kJ/mol) | kind |
|---|---|---|---|
| C/C=C(Cl)/N=[NH+]/[S-] | 91 ± 9 | -90 ± 2 | ring opening |